Isomers by computed energy, kcal/mol (gas phase, electronic energies; best shapes found; from a machine-learned potential, ±0.6 kcal/mol)

CC[C@]1(O)C[C@H](C)N(C)C1  0.0
CCC(=O)CC(C)N(C)C  6.3
CCC(=O)CN(C)C(C)C  6.9

C=C(N)C/C=C/[SiH](C)C  0.0
CC(=N)CC1C[Si]1(C)C  5.9
C=C(N)CC1C[Si]1(C)C  10.2
C=C(N)CCC[Si](=C)C  22.3
C=C(N)CC(C)[Si](=C)C  23.7

CC(C)(N)/C(CS)=N/O  0.0
CC(C)(N)C(CS)N=O  19.5
CC(C)([NH3+])/C(CS)=N/[O-]  37.1

BC(=N)C(C)([SiH2]F)SC=S  0.0
[BH3-][N+]#CC(C)([SiH3])SC(F)=S  45.8
BC(=N)C(C)([SiH3])SC(F)=S  50.9

C=CC(C)=C=C(Cl)CC  0.0
C=CC(C)(Cl)C#CCC  4.7
CC=C=C1[C@H](C)[C@]1(C)Cl  17.1
CC=C=C1[C@H](C)[C@@]1(C)Cl  17.7

NC(=O)C(=O)P  0.0
N=C(O)C(=O)P  11.3
N=C(O)C(O)=P  18.0
N=C1OC1(O)P  46.4